[1,2] shift of a group, calculated (gas phase, electronic energies; closed-shell steps only)

(barrier, reaction energy; kcal/mol)
CC1SCC(=N)S1>>C[CH-][S+]1CC(=N)S1  56.9 ± 0.5  41.8 ± 0.5
CCC(CC)(SC)C(F)P>>CCC(C=[PH2]F)(CC)SC  65.8 ± 0.8  0.2 ± 0.7
C=N/C=C(\F)C#N>>[C-]#[N+]/C(F)=C/N=C  55.2 ± 0.5  20.4 ± 0.5
CC(C)(C)SC(=O)SNBr>>CC(C)(C)S/C([O-])=S(#[NH+])\Br  28.6 ± 2.1  0.8 ± 0.7
N#C/C(C=O)=C\N>>[C-]#[N+]/C(C=O)=C\N  59.3 ± 0.5  24.4 ± 0.5
O=C1C=CC([O-])(F)C=C1CO>>O=C1C=C(CO)C([O-])=CC1F  11.9 ± 0.8  -1.6 ± 0.8
CC1PSN1C>>CC1N(C)[PH]1=S  37.4 ± 2.0  -11.7 ± 0.4
CS(=O)(=O)C/C=C(\[O-])C[N+](=O)[O-]>>CS(=O)(=O)C/C=C(\[O-])CON=O  52.2 ± 2.2  5.9 ± 0.8
ClC1=CC=C=N1>>ClC1C#[N+][C-]=C1  50.6 ± 2.0  28.8 ± 2.0
C/N=C\SN>>C/N=C\[NH2+][S-]  47.1 ± 0.4  24.3 ± 0.4
CNOC(CO)C(=N)CN>>C[NH+]([O-])C(CO)C(=N)CN  50.0 ± 2.1  5.3 ± 0.7
O=C1C=CC([O-])(F)C=C1CO>>O=C1C=CC([O-])=C(CO)C1F  13.3 ± 0.8  0.7 ± 0.8